Easiest reactions found, calculated (gas phase, no zero-point energy; products apart; closed-shell steps only; machine-learned potential)

Reactions of C=C/C(=C/CC)C(C)N(C)O
→ C=C/C(=C\C)C(CC)[NH+](C)[O-]: reaction energy 15.7 ± 0.8 kcal/mol, Ea = 100.1 ± 2.1 kcal/mol
Reactions of C/C=C1/C(OC)NC1(C)C
→ C=O.CCC1=CNC1(C)C: reaction energy 18.2 ± 0.7 kcal/mol, Ea = 54.6 ± 0.7 kcal/mol  (loss of formaldehyde)
→ C=C[C-]1C(OC)[NH2+]C1(C)C: reaction energy 53.4 ± 0.7 kcal/mol, Ea = 91.4 ± 0.7 kcal/mol  ([1,5] hydrogen shift)